Lowest calculated barriers found (gas phase, no zero-point energy; closed-shell steps only; from a machine-learned potential, ±0.03 eV)

reactant: c1ccc(C2=NNCC2)cc1
product: C=[NH+][N-]C(=C)c1ccccc1
barrier: 2.95 eV
reaction energy: 1.71 eV

reactant: c1ccc(C2=NNCC2)cc1
product: C=CC(N=N)c1ccccc1
barrier: 3.71 eV
reaction energy: 1.22 eV